Loss of ammonia: 13 computed examples (electronic energies, gas phase; products apart; closed-shell steps only; from a machine-learned potential)

(reaction energy; kcal/mol)
- C=C(CC)OCC(N)O → C=C(CC)OCC=O.N: 14.4 ± 0.6
- CC(N)(N)C#N → CC(=N)C#N.N: 12.8 ± 0.4
- N#CCC(N)C#N → N.N#C/C=C\C#N: 16.3 ± 0.5
- CC(=O)CC(C)(N)C#N → CC(=O)/C=C(/C)C#N.N: 15.6 ± 0.6
- C[SiH2]C(CN)CCN → C=C(CCN)[SiH2]C.N: 11.3 ± 0.6
- N#CC(N)(CC(F)F)C(=O)O → N.N#C/C(=C\C(F)F)C(=O)O: 14.4 ± 0.8
- CC#CC(N)(C#N)CBr → C=C=C=C(C#N)CBr.N: 21.4 ± 0.6
- C[Si](C)(C)CC(N)C#N → C[Si](C)(C)/C=C/C#N.N: 13.5 ± 0.6
- CCC[C@@H]([SiH3])[C@@](C)(N)F → CCC/C([SiH3])=C(\C)F.N: 20.4 ± 0.6
- C#CC(C)(N)C#N → C#CC(=C)C#N.N: 12.5 ± 0.5
- CC(C)CC(N)C#N → CC(C)/C=C/C#N.N: 12.8 ± 0.6
- CCCCN(C)N → CCC/C=N\C.N: -9.4 ± 0.5
- Cc1ccc(CC(N)(C#N)CCl)cc1 → Cc1ccc(/C=C(/C#N)CCl)cc1.N: 13.5 ± 1.0